Isomers by computed energy, kcal/mol (gas phase, no zero-point energy; best shapes found)

C=C[SiH](C)Cl < C=CC[SiH2]Cl < C=C[SiH2]CCl < ClC[SiH]1CC1 < ClCC1C[SiH2]1 < C[C@@H]1[SiH2][C@H]1Cl
0.0, 10.5 ± 0.4, 44.1 ± 0.3, 52.8 ± 0.4, 56.8 ± 0.4, 60.7 ± 0.3

CO[SiH2]CP(C)C < COC[SiH2]P(C)C < C[OH+]C[SiH-]P(C)C
0.0, 38.2 ± 0.5, 99.4 ± 0.5

C/C(C#N)=C(\C)NO < CC(=C=N)/C(C)=N/O < CC(=C=N)C(C)N=O
0.0, 11.6 ± 0.6, 32.8 ± 0.6

C=CC1=C(O)CS1 < CC#C/C(O)=C/S < C=C=CC1(O)CS1 < C=C(O)C#CCS < C=C=C=C(O)CS
0.0, 9.4 ± 0.5, 14.7 ± 0.5, 16.3 ± 0.5, 22.8 ± 0.5

CN(C=C=CF)CC=O < C=NCC(O)C=C=CF < CN1C[C@@H](O)[C@H]1C#CF < C[N+]12CC(O)C1[C-]=C2F
0.0, 2.8 ± 0.6, 26.5 ± 0.6, 62.0 ± 0.7

C=NO/C(CC)=N\CCl < C=NOC(CC)/N=C/Cl < C=NO[C@@]1(CC)N[C@@H]1Cl
0.0, 3.1 ± 0.6, 15.7 ± 0.6

CN(C=O)SCN < CN1COC(N)S1 < CN(CO)SC=N < CN1CONCS1 < C=NOC[NH+](C)[S-]
0.0, 14.8 ± 0.5, 17.4 ± 0.5, 48.1 ± 0.5, 63.1 ± 0.6

C#C/C(C)=C(/C)CS < CC1=C=CSCC1C < C#C[C@@H](C)[C@@H](C)C=S
0.0, 2.1 ± 0.6, 4.8 ± 0.6

C=C(C)C1=CCC1=O < C=C[C@@]12C[C@@H]1CC2=O < CC1=C2C(=O)CC2C1 < C=C1CC2CC(O)=C12
0.0, 9.8 ± 0.3, 31.6 ± 0.3, 46.9 ± 0.3

NC(=S)Cl < N=C(S)Cl < N=CSCl
0.0, 9.3 ± 0.3, 15.3 ± 0.3